Computed reactions and their energies (gas phase, electronic energies; products apart; ±3 kJ/mol)

# C=CCC(C)(C)C(=C)N

| product | reaction energy (kJ/mol) |
|---|---|
| CC1CC(=N)C(C)(C)C1 | -100 |
| C=C(C)C(=C)N.C=CC | 82 |
| C=CCC(C)(C)C(C)=N | -17 |
| C=C1NCCCC1(C)C | -65 |
| C=C=C.CC(C)=C(C)N | 143 |
| C=CC[C@@]1(C)C[C@@]1(C)N | 40 |

# FCC[O+]=C=C=C1[BH2-]O1

| product | reaction energy (kJ/mol) |
|---|---|
| C=CF.[O+]#C/C=C1\[BH2-]O1 | -96 |
| C=CF.[O+]#C/C=C1/[BH2-]O1 | -93 |
| BC#CC(=O)OCCF | -160 |
| FCCOC=C=C1BO1 | -94 |

# C#C[C@@](N=O)(SC#N)[C@H](N)O

| product | reaction energy (kJ/mol) |
|---|---|
| C#C/C(=N\O)SC#N.NC=O | -69 |
| NC(O)C(=C=CN=C=S)N=O | -48 |
| C#CC(C=O)(N=O)SC#N.N | 69 |
| C#C/C(N=O)=C(/N)O.N=C=S | -71 |
| C#C[C@@]1(N=O)SC(=N)N[C@@H]1O | -61 |
| C#CC(C=N)(N=O)SC#N.O | 65 |